Calculated relative energies of isomers, kcal/mol (electronic energies, gas phase; best shapes found; from a machine-learned potential)

C=C(Br)/N=C/P  0.0
C=N/C(Br)=C\P  0.1 ± 0.4
PC1N=C1CBr  19.1 ± 0.4
PC(Br)C1=NC1  19.6 ± 0.4
P[C@H]1N2C[C@@]12Br  31.7 ± 0.4

---

N=C=C/C(=N\O)P1=[NH+]CC=1[O-]  0.0
NC#C/C(=N\O)P1=[NH+]CC=1[O-]  12.6 ± 0.8
NC=C=C(N=O)P1=[NH+]CC=1[O-]  25.9 ± 0.8
NC#C/C(=N\O)P1NC[C]O1  36.1 ± 0.8
[NH2+]=C=C/C(=N\O)P1NC=C1[O-]  52.5 ± 2.1

---

C/C(N)=N\CC(N)=S  0.0
NC1=NCC(N)(S)C1  4.1 ± 0.6
C/N=C(/N)CC(N)=S  5.2 ± 0.6
N=C1CC(N)(S)CN1  5.9 ± 0.6
C=NC(N)CC(N)=S  15.1 ± 0.6
NC1=CC(N)(S)CN1  15.5 ± 0.6
NC1=NCC([NH3+])([S-])C1  23.4 ± 0.6
C=C(N)NCC(=N)S  23.8 ± 0.6

---

NC1CCC=CO1  0.0
N=CCCCC=O  6.1 ± 0.5
N/C=C/CCC=O  8.6 ± 0.5
N=CCC/C=C\O  9.2 ± 0.5
CC/C=C\OC=N  13.4 ± 0.5
N[C@H]1CC[C@H]1C=O  14.9 ± 0.5
N/C=C/C/C=C\O  15.6 ± 0.5

---

C[C@H]1C[C@@](C)(N)CO1  0.0
CCCC(C)(N)C=O  0.4 ± 0.6
CC(=N)COC(C)C  9.8 ± 0.6
C=CCC(C)(N)CO  11.0 ± 0.6
COC(C)CC(C)=N  12.3 ± 0.6
C/C=C\C(C)(N)CO  13.0 ± 0.6

---

CSCNC(=O)O  0.0
CSCC(=O)NO  48.2 ± 0.5
CSC/C(O)=[NH+]/[O-]  60.9 ± 0.5
CSCC1(O)NO1  67.8 ± 0.5
CS/C=C(/O)NO  68.3 ± 0.5

---

CBC(=O)/C=C(/C)C1CN1  0.0
CB/C(O)=C/C(C)=C1/CN1  4.0 ± 0.7
CBC(O)/C=C(/C)C1=NC1  14.3 ± 0.7
CBC(=O)[C@H]1[C@H](C)[C@]12CN2  15.1 ± 0.7

---

C/C=C1\SC(F)NCC1=O  0.0
C/C=C(\S)C(=O)C/N=C\F  9.2 ± 0.7
C/C=C(\S)C(=O)C/N=C/F  10.2 ± 0.7
CCC(=S)C(=O)C/N=C\F  11.8 ± 0.7
CCC(=S)C(=O)C/N=C/F  13.0 ± 0.7
C/C=C1\S[C@H](F)N2C[C@@]12O  17.8 ± 0.7
C=NC(F)S/C(C=O)=C\C  21.4 ± 0.7

---

CCC(=O)NCCCF  0.0
CCC1(F)NCCCO1  5.3 ± 0.6
CC/C(F)=N/CCCO  16.1 ± 0.6
C=CCNC(O)(F)CC  18.7 ± 0.6
CC/C(F)=N\CCCO  19.7 ± 0.6
C/C=C(\F)NCCCO  29.3 ± 0.6
C/C=C(\F)OCCCN  33.7 ± 0.6

---

C=C1OCC1/C=C/C  0.0
C#CC(/C=C/C)CO  8.1 ± 0.3
C#C[C@H]1CO[C@@H]1CC  16.2 ± 0.3